Loss of ketene, calculated barrier (electronic energies, gas phase; closed-shell steps only; machine-learned potential, ±2 kJ/mol)

barrier in kJ/mol
O=C1C[SiH2]C(Cl)=N1>>C=C=O.N#C[SiH2]Cl  196
CCC(=O)CC(C)=O>>C=C(O)CC.C=C=O  236
C=CP(O)SC(C)=O>>C=C=O.C=CP(O)S  253
C=C(C)C(F)C(C)=O>>C=C=O.CC(C)=CF  284
CC(=O)S/C=C/N>>C=C=O.NCC=S  289
CC(=O)OC1CCN1>>C=C=O.OC1CCN1  329
CC(=O)NC1CCN1>>C=C=O.NC1CCN1  331
C=C(O)C(C)(C)CO>>C=C=O.CC(C)CO  386
CC(=O)CC1(O)C=C(C)OC1>>C=C=O.CC1=CC(C)(O)CO1  391
C=C(O)C(Cl)CO>>C=C=O.OCCCl  401